Addition, calculated (electronic energies, gas phase; relative to separate molecules; closed-shell steps only; machine-learned potential)

barrier, reaction energy in kJ/mol
[N-]=[N+]=N.[SiH3]Cl>>N=NN[SiH2]Cl  100 ± 2  -131 ± 1
Cl[SiH2]Cl.c1c[nH]cn1>>Cl[SiH](Cl)C1N=CCN1  157 ± 2  -3 ± 2
C=CO.OCC[SiH2]Cl>>OCC[SiH](Cl)CCO  177 ± 2  -132 ± 2
C#CC[SiH2]Cl.C=CO>>C=COC(=C)C[SiH2]Cl  229 ± 2  -126 ± 2
C#C[SiH2]Cl.O=[N+]([O-])O>>O=[N+]([O-])O/C=C/[SiH2]Cl  206 ± 2  -98 ± 2
C#C[SiH2]Cl.C#[N+][O-]>>C#C[SiH](Cl)/C=N\O  118 ± 2  -166 ± 2
C=C[SiH2]Cl.Oc1ccccc1>>C=C[Si@H](Cl)[C@H]1C=CCC=C1O  186 ± 3  0 ± 3
N=C1CC(=O)N1.OC1=CC=NC1>>N=C1C[C@](O)([C@@H]2C=NCC2=O)N1  94 ± 4  -36 ± 4
CC(=O)[SiH2]Cl.c1ccncc1>>CC(=O)[Si@H](Cl)[C@H]1C=CCN=C1  160 ± 3  -3 ± 3
CC(=O)C[SiH2]Cl.CC(=O)O>>C=C(O)OC(C)(O)C[SiH2]Cl  158 ± 3  80 ± 3
Cl[SiH2]c1ccco1.c1ccoc1>>Cl[SiH2]C1(c2ccoc2)C=CCO1  247 ± 4  -4 ± 4
C=C(C)[SiH2]Cl.C=CC=C>>C=C(C)[SiH](Cl)C/C=C\C  122 ± 3  -135 ± 3
C=CC(=C)OC.FC(F)(F)O[SiH2]Cl>>CO/C(C)=C/C[SiH](Cl)OC(F)(F)F  137 ± 4  -145 ± 4
Cl[SiH2]Br.c1cc[nH]c1>>Cl[Si@H](Br)[C@@H]1C=CCN1  153 ± 3  -13 ± 2
C#[N+][O-].COc1ccc([SiH2]Cl)cc1>>C=NO[SiH](Cl)c1ccc(OC)cc1  85 ± 4  -259 ± 4